Reactions found by calculation (gas phase, no zero-point energy; machine-learned potential, ±0.6 kcal/mol)

C[C@H](C=O)C[C@H]([SH:1])[CH:2]=[S:3]>>C[C@H](C=O)C[C@@H]1[S:1][C@@H:2]1[SH:3]
broken S1–H4; formed S1–C2, S3–H4
energy change -0.3 kcal/mol; Ea = 35.3 kcal/mol

C[C@@H](C[C@@H](C=S)[SH:3])[CH:1]=[O:2]>>C[C@H]1C[C@@H](C=S)[S:3][C@H:1]1[OH:2]
broken S3–H4; formed C1–S3, O2–H4
energy change -10.7 kcal/mol; Ea = 37.7 kcal/mol

C[C@@H](C[C@H:3](S)C=[S:4])[CH:1]=[O:2]>>CC1C[C:3](S)=C[S:4][O:2][CH2:1]1
broken C3–H5; formed C1–H5, O2–S4
energy change 7.6 kcal/mol; Ea = 53.4 kcal/mol

C[C@H](C=O)C[C@H:1](S)C=[S:2]>>CC(C=O)C/[C:1](S)=C\[SH:2]
broken C1–H3; formed S2–H3
energy change -0.1 kcal/mol; Ea = 62.8 kcal/mol

C[C@H:1](C=[O:2])C[C@H](S)C=S>>C/[C:1](=C\[OH:2])CC(S)C=S
broken C1–H3; formed O2–H3
energy change 8.3 kcal/mol; Ea = 76.5 kcal/mol